Computed reactions, easiest found (gas phase, electronic energies; reactants and products apart; closed-shell steps only)

From CC(C)(C)NS.O=CC(Cl)CS
1. CC(C)(C)NS[C@H](O)[C@H](Cl)CS; barrier 137 ± 4 kJ/mol, ΔE -76 ± 4 kJ/mol  (addition)
2. CC(C)(C)NSC=O.SCCCl; barrier 282 ± 4 kJ/mol, ΔE -36 ± 4 kJ/mol

---

From C=CC(C=C)C=O
1. C=CC1(C=O)CC1; barrier 233 ± 1 kJ/mol, ΔE 0 ± 1 kJ/mol
2. C=C/C=C\CC=O; barrier 246 ± 2 kJ/mol, ΔE -21 ± 1 kJ/mol  ([1,3] shift of a group)
3. O=C[C@H]1[C@@H]2CC[C@H]12; barrier 268 ± 8 kJ/mol, ΔE +28 ± 1 kJ/mol
4. C=CC(C=C)=CO; barrier 271 ± 1 kJ/mol, ΔE -6 ± 1 kJ/mol  ([1,3] hydrogen shift)
5. C#C.C=C/C=C\O; barrier 286 ± 1 kJ/mol, ΔE +171 ± 1 kJ/mol  (loss of acetylene)
6. C=C/C(C=O)=C/C; barrier 307 ± 1 kJ/mol, ΔE -31 ± 1 kJ/mol  ([1,3] hydrogen shift)
7. C=C[C@H]1[C@H]2CO[C@@H]12; barrier 320 ± 8 kJ/mol, ΔE +129 ± 1 kJ/mol